Computed reactions and barriers (gas phase, no zero-point energy; reactants and products apart; machine-learned potential)

reactant: N#CC(C[OH:3])O[C:2](N)=[CH2:1]
product: N#C[C@@H]1C[O:3][C@@:2](N)([CH3:1])O1
bonds: broken O3–H4; formed C1–H4, C2–O3
barrier: 34.3 ± 0.6 kcal/mol
reaction energy: -17.5 ± 0.6 kcal/mol

reactant: N#C[CH:3]([O:2]C(N)=[CH2:1])[CH2:4]O
product: N#C/[CH:3]=[CH:4]\O.NC([CH3:1])=[O:2]
bonds: broken O2–C3, C4–H5; formed C1–H5
barrier: 40.3 ± 0.6 kcal/mol
reaction energy: -20.6 ± 0.6 kcal/mol

reactant: C=C(N)O[CH:1](C#[N:2])[CH2:3][OH:4]
product: C=C(N)O[CH:1]=C=[NH:2].[CH2:3]=[O:4]
bonds: broken C1–C3, O4–H5; formed N2–H5
barrier: 58.0 ± 0.6 kcal/mol
reaction energy: 50.0 ± 0.6 kcal/mol

reactant: N#CC(CO)OC(=[CH2:1])[NH2:2]
product: N#CC(CO)OC([CH3:1])=[NH:2]
bonds: broken N2–H3; formed C1–H3
barrier: 61.9 ± 0.6 kcal/mol
reaction energy: -13.9 ± 0.6 kcal/mol

reactant: OCC(OC(=[CH2:1])[NH2:2])[C:3]#[N:4]
product: OCC1OC(=[NH:2])[CH2:1][C:3]1=[NH:4]
bonds: broken N2–H5; formed C1–C3, N4–H5
barrier: 74.4 ± 0.6 kcal/mol
reaction energy: -14.6 ± 0.6 kcal/mol

reactant: C=C(N)OC(C[OH:3])[C:1]#[N:2]
product: C=C(N)OC1C[O:3][C:1]1=[NH:2]
bonds: broken O3–H4; formed C1–O3, N2–H4
barrier: 78.8 ± 0.6 kcal/mol
reaction energy: 10.4 ± 0.6 kcal/mol

reactant: CC/[C:1](C)=[C:2](/N)C[SH:3]
product: CC[C@@H:1](C)[C@@:2]1(N)C[S:3]1
bonds: broken S3–H4; formed C1–H4, C2–S3
barrier: 35.8 ± 0.6 kcal/mol
reaction energy: -1.9 ± 0.6 kcal/mol

reactant: C/C(=C(\N)[CH2:2][SH:3])[CH2:1]C
product: C/C(C(N)=[CH2:2])=[CH:1]\C.[SH2:3]
bonds: broken C1–H4, C2–S3; formed S3–H4
barrier: 54.3 ± 0.6 kcal/mol
reaction energy: 17.5 ± 0.6 kcal/mol

reactant: CC/C(=C(/N)[CH2:2][SH:3])[CH3:1]
product: CCC(C(N)=[CH2:2])=[CH2:1].[SH2:3]
bonds: broken C1–H4, C2–S3; formed S3–H4
barrier: 65.2 ± 0.7 kcal/mol
reaction energy: 18.9 ± 0.6 kcal/mol

reactant: CC/[C:1](C)=C(\CS)[NH2:2]
product: CC[CH:1](C)C(CS)=[NH:2]
bonds: broken N2–H3; formed C1–H3
barrier: 69.0 ± 0.6 kcal/mol
reaction energy: -2.3 ± 0.6 kcal/mol

reactant: C=C[C:1](C)(C(C)=[O:4])[CH2:2][OH:3]
product: C=C/[C:1](C)=C(\C)[OH:4].[CH2:2]=[O:3]
bonds: broken C1–C2, O3–H5; formed O4–H5
barrier: 37.4 ± 0.4 kcal/mol
reaction energy: 27.6 ± 0.4 kcal/mol

reactant: C=CC(C)(C[OH:1])[C:2](C)=[O:3]
product: C=C[C@@]1(C)C[O:1][C@@:2]1(C)[OH:3]
bonds: broken O1–H4; formed O1–C2, O3–H4
barrier: 52.3 ± 0.4 kcal/mol
reaction energy: 13.8 ± 0.4 kcal/mol

reactant: CC(=O)C(C)(C[OH:3])[CH:2]=[CH2:1]
product: CC(=O)C1(C)C[O:3][CH2:1][CH2:2]1
bonds: broken O3–H4; formed C1–O3, C2–H4
barrier: 78.3 ± 0.4 kcal/mol
reaction energy: -7.8 ± 0.4 kcal/mol

reactant: C=CC(C)(C[OH:1])[C:2](=O)[CH3:3]
product: C=CC1(C)C[O:1][C:2]1=O.[CH4:3]
bonds: broken O1–H4, C2–C3; formed O1–C2, C3–H4
barrier: 84.1 ± 0.4 kcal/mol
reaction energy: 10.1 ± 0.4 kcal/mol

reactant: C=C[C:1](C)(C(C)=O)[CH2:2][OH:3]
product: C=C[CH:1](C)C(C)=O.[CH2:2]=[O:3]
bonds: broken C1–C2, O3–H4; formed C1–H4
barrier: 95.8 ± 0.4 kcal/mol
reaction energy: 21.3 ± 0.4 kcal/mol

reactant: CCC[CH:1](N)[O:2][F:3]
product: CCC[C:1](N)([OH:2])[F:3]
bonds: broken C1–H4, O2–F3; formed C1–F3, O2–H4
barrier: 29.7 ± 0.6 kcal/mol
reaction energy: -85.6 ± 0.5 kcal/mol

reactant: CCC[CH:1]([NH2:2])[O:3][F:4]
product: CCC[CH:1]([O:3][NH2:2])[F:4]
bonds: broken C1–N2, O3–F4; formed C1–F4, N2–O3
barrier: 39.9 ± 0.5 kcal/mol
reaction energy: -37.7 ± 0.5 kcal/mol

reactant: CCC[CH:1](N)[O:2][F:3]
product: CCC[C:1](N)=[O:2].[FH:3]
bonds: broken C1–H4, O2–F3; formed F3–H4
barrier: 41.3 ± 2.1 kcal/mol
reaction energy: -88.3 ± 0.5 kcal/mol

reactant: CCC[CH:1]([NH2:2])[O:3]F
product: CCC[CH:1]=[NH:2].F[OH:3]
bonds: broken C1–O3, N2–H4; formed O3–H4
barrier: 47.3 ± 0.5 kcal/mol
reaction energy: 23.7 ± 0.5 kcal/mol

reactant: BrC1=[N:1][S:2]1.C1=NO[CH:4]([OH:3])C1
product: BrC(=[NH:1])[SH:2].C1=NO[C:4](=[O:3])C1
bonds: broken N1–S2, O3–H5, C4–H6; formed N1–H6, S2–H5
barrier: 25.4 ± 2.1 kcal/mol
reaction energy: -48.9 ± 0.7 kcal/mol

reactant: Br[C:1]1=[N:2]S1.OC1O[N:4]=C[CH2:3]1
product: O[C@H]1O[N:4]([C@:1]2(Br)S[NH:2]2)C=[CH:3]1
bonds: broken C3–H5; formed C1–N4, N2–H5
barrier: 39.7 ± 0.7 kcal/mol
reaction energy: -13.2 ± 0.7 kcal/mol

reactant: C/C(C(C)CCN)=[C:1](\[NH2:2])[F:3]
product: CC(C(C)CCN)=[C:1]=[NH:2].[FH:3]
bonds: broken C1–F3, N2–H4; formed F3–H4
barrier: 51.2 ± 0.7 kcal/mol
reaction energy: 19.3 ± 0.7 kcal/mol

reactant: C/[C:1](=[C:2](\N)F)[CH:3](C)CCN
product: C[C@H:1]1[C@:2](N)(F)[C@@:3]1(C)CCN
bonds: broken C3–H4; formed C1–H4, C2–C3
barrier: 80.5 ± 0.7 kcal/mol
reaction energy: 3.6 ± 0.7 kcal/mol